Calculated reactions (electronic energies, gas phase; closed-shell steps only; ±0.03 eV)

COC1=N[CH:1]([CH3:2])[O:3]C1 → CO/C(C[OH:3])=N/[CH:1]=[CH2:2] (rearrangement): broken C1–O3, C2–H4; formed O3–H4; barrier 2.68 eV

CC1OCC([O:2][CH3:1])=[N:3]1 → CC1OCC(=[O:2])[N:3]1[CH3:1] ([1,3] shift of a group): broken C1–O2; formed C1–N3; barrier 2.71 eV

CO[C:1]1=N[CH:2](C)[O:3][CH2:4]1 → CO[CH:1](/N=[CH:2]/C)[CH:4]=[O:3] (rearrangement): broken C2–O3, C4–H5; formed C1–H5; barrier 2.87 eV

COC1=N[CH:1]([CH3:2])O[CH2:3]1 → COc1n[cH:1]o[cH:3]1.[CH4:2] (loss of methane): broken C1–C2, C3–H4; formed C2–H4; barrier 3.34 eV